Easiest reactions found, calculated (electronic energies, gas phase; relative to separate molecules; ±0.8 kcal/mol)

From CC1CCON1.N=C=C(N)OO
→ CC1CCO[NH+]1C(N)([C-]=N)OO: ΔE = 12 kcal/mol, activation energy 21 kcal/mol